Calculated reaction energies (gas phase, electronic energies; reactants and products apart; closed-shell steps only; machine-learned potential)

**CCCCC(=S)SC**

| product | reaction energy (kJ/mol) | kind |
|---|---|---|
| CCC/C=C(\S)SC | 47 ± 2 | [1,3] hydrogen shift |
| CSC1(S)CCCC1 | -10 ± 2 |  |
| CS[C@@]1(S)CC[C@@H]1C | 60 ± 2 |  |
| [CH2-][SH+]C(=S)CCCC | 274 ± 2 | [1,2] hydrogen shift |

**C/C=C/C(=O)O.C=CC(F)C=O**

| product | reaction energy (kJ/mol) | kind |
|---|---|---|
| C[C@@H]1C=C(O)O[C@H]([C@@H](F)C=O)C1 | -49 ± 4 | [4+2] cycloaddition |
| C=C[C@@H](CC[C@H](F)C=O)C(=O)O | -88 ± 4 | addition |
| C/C=C/C(=O)O[C@@H](C)[C@@H](F)C=O | -77 ± 4 | addition |
| C/C=C/C(O)(O)C/C=C(/F)C=O | -7 ± 4 | addition |

**Cc1ccc(CC(C)OC(=O)CC=O)cc1**

| product | reaction energy (kJ/mol) | kind |
|---|---|---|
| C=CCc1ccc(C)cc1.O=CCC(=O)O | 85 ± 3 |  |
| C/C=C\c1ccc(C)cc1.O=CCC(=O)O | 73 ± 3 |  |

**CC(C)OC(=O)CN**

| product | reaction energy (kJ/mol) | kind |
|---|---|---|
| C=CC.NCC(=O)O | 80 ± 2 | loss of propene |
| CC(C)OC1(O)CN1 | 160 ± 2 |  |
| CC(C)O/C(O)=C\N | 116 ± 2 | [1,3] hydrogen shift |
| CC(C)O.O=C1CN1 | 228 ± 2 |  |
| CC(=O)CN.CC=O | 110 ± 2 | loss of acetaldehyde |
| CC(C)=O.NC[C]O | 309 ± 2 | loss of acetone |

**CN(S)C(CCl)P(C)N**

| product | reaction energy (kJ/mol) | kind |
|---|---|---|
| C/[N+]([S-])=C/CCl.CPN | 85 ± 3 |  |
| C=NC(CCl)P(C)N.S | 8 ± 3 | loss of hydrogen sulfide |
| CN(S)P(C)C(N)CCl | -6 ± 3 |  |
| CN(S)CCCl.CP=N | 116 ± 3 |  |

**CC1(SC#CF)C=NCC1**

| product | reaction energy (kJ/mol) | kind |
|---|---|---|
| CC1=CN(C(F)=C=S)CC1 | -67 ± 3 | [3,3] sigmatropic shift |
| CC1=CCN=C1.FC=C=S | -7 ± 3 |  |
| C[C@@]12CC=N[C@@H]1/C(=C\F)S2 | -152 ± 3 |  |
| CC1=CN=CC1.FC#CS | 88 ± 3 |  |

**O=C(F)C1C=C(Cl)C1**

| product | reaction energy (kJ/mol) | kind |
|---|---|---|
| C=C(Cl)/C=C/C(=O)F | -47 ± 2 | ring opening |
| C=C(Cl)/C=C\C(=O)F | -18 ± 2 | ring opening |
| O[C@]1(F)[C@@H]2C(Cl)=C[C@@H]21 | 174 ± 2 |  |
| O/C(F)=C1\C=C(Cl)C1 | 101 ± 2 | [1,3] hydrogen shift |
| FC1C=C(Cl)C1.[C-]#[O+] | 76 ± 2 | loss of carbon monoxide |

**C=C(C#N)C(C)(Cl)CP**

| product | reaction energy (kJ/mol) | kind |
|---|---|---|
| C=C(C#N)C(C)(P)CCl | 10 ± 3 |  |
| C=C(C#N)C(=C)CP.Cl | 69 ± 3 | loss of hydrogen chloride |
| C=C1C(=N)PCC1(C)Cl | -23 ± 3 |  |
| C[C@@]1(Cl)CPC[C@@H]1C#N | -93 ± 3 |  |
| C=C1[C]NPCC1(C)Cl | 126 ± 3 |  |
| C=C(Cl)CP.C=C=C=N | 274 ± 3 |  |

**N#C/C(Br)=C\F.OC1(O)CCO1**

| product | reaction energy (kJ/mol) | kind |
|---|---|---|
| N=C=C(Br)[C@@H](F)O[C@]1(O)CCO1 | 4 ± 4 | addition |

**N=C(O)/C(N)=C1/CS1**

| product | reaction energy (kJ/mol) | kind |
|---|---|---|
| C=C1SC1(N)C(=N)O | -3 ± 2 | [1,3] shift of a group |

**CS[SiH]1CCOCC1=C=O**

| product | reaction energy (kJ/mol) | kind |
|---|---|---|
| C=C(C=O)[SiH](CC=O)SC | 14 ± 3 |  |
| C=C[SiH](SC)C(=C=O)CO | 46 ± 3 |  |
| C=COCC(=C=O)[SiH2]SC | 102 ± 3 |  |
| CS[Si]12CCOCC1=C2O | 166 ± 3 |  |

**C/C=C1/CCCOC1C**

| product | reaction energy (kJ/mol) | kind |
|---|---|---|
| C/C=C(\CC)CCC=O | 4 ± 2 |  |
| C=C/C(=C\C)CCCO | 47 ± 2 |  |
| C.C=CC1=COCCC1 | 54 ± 2 | loss of methane |
| C=C/C(=C/C)C(C)[OH+][CH2-] | 426 ± 2 |  |